Calculated reactions, lowest barriers found (electronic energies, gas phase; relative to separate molecules; from a machine-learned potential, ±3 kJ/mol)

product, reaction energy, barrier (kJ/mol)

# CCC1=NBC(C)OC1=S
CCB1N=C(CC)C(=S)O1	-200	93
C=C[BH-]1N=C(CC)C(=[SH+])O1	-32	120
B/N=C(/CC)C(=S)OC=C	83	164
C=CB/N=C(\CC)C(O)=S	-32	192
CC/C(C=S)=N\BC(C)=O	-5	243
C/C=C1/NBC(C)OC1=S	-67	250

---

# CC(C)=NCBr.NN1C=CO1
C=C(C)N(CBr)C1CN(N)O1	-88	151

---

# C=CC(=O)CN.O/C=C(\Cl)CO
NCC(=O)CCC(Cl)(C=O)CO	-130	111
C[C@@H](C(=O)CN)[C@](Cl)(C=O)CO	-124	129